Computed barriers and reaction energies (gas phase, electronic energies; reactants and products apart; machine-learned potential, ±0.03 eV)

reactant: C[N+](=[CH2:3])[O-:4].C[Si](C)(C)[CH:1]=[CH2:2]
product: CN1[CH2:3][CH2:2][CH:1]([Si](C)(C)C)[O:4]1
bonds: formed C1–O4, C2–C3
reaction energy: -1.24 eV
barrier: 0.52 eV

reactant: C=[CH:1][Si:2](C)(C)C.C[N+](=[CH2:3])[O-:4]
product: C=[CH2:1].CN([CH:3])[O:4][Si:2](C)(C)C
bonds: broken C1–Si2, C3–H5; formed C1–H5, Si2–O4
reaction energy: 0.28 eV
barrier: 2.67 eV